Computed barriers for different R in [R]c1ccccn1 with ozone ([3+2] cycloaddition) (gas phase, no zero-point energy; relative to separate molecules; lowest routes found; from a machine-learned potential)

R = 2-hydroxyethyl: O=[O+][O-].OCCc1ccccn1 → OCCC1=C[C@@H]2OOO[C@@H]2C=N1

barrier, kcal/mol
C=Cc1ccccn1.O=[O+][O-] → C=CC1=C[C@@H]2OOO[C@@H]2C=N1: 12.5 ± 0.8
O=[O+][O-].Sc1ccccn1 → SC1=C[C@@H]2OOO[C@@H]2C=N1: 13.4 ± 2.0
NC(=O)c1ccccn1.O=[O+][O-] → NC(=O)C1=C[C@@H]2OOO[C@@H]2C=N1: 14.8 ± 0.8
O=Cc1ccccn1.O=[O+][O-] → O=CC1=C[C@@H]2OOO[C@@H]2C=N1: 14.9 ± 0.8
ClCc1ccccn1.O=[O+][O-] → ClCC1=C[C@@H]2OOO[C@@H]2C=N1: 13.8 ± 0.8
O=[O+][O-].OCCc1ccccn1 → OCCC1=C[C@@H]2OOO[C@@H]2C=N1: 16.8 ± 0.9
NCc1ccccn1.O=[O+][O-] → NCC1=C[C@@H]2OOO[C@@H]2C=N1: 13.6 ± 0.8
O=[O+][O-].Oc1ccccn1 → OC1=C[C@@H]2OOO[C@@H]2C=N1: 14.0 ± 0.8
Brc1ccccn1.O=[O+][O-] → BrC1=C[C@@H]2OOO[C@@H]2C=N1: 15.0 ± 0.8
O=[O+][O-].[SiH3]c1ccccn1 → [SiH3]C1=C[C@@H]2OOO[C@@H]2C=N1: 13.7 ± 0.7